Computed reactions, easiest found (gas phase, electronic energies; reactants and products apart; closed-shell steps only; from a machine-learned potential)

C=NC#CC#N.NCC#CSN
→ C=NC1=S(N)#CC(CN)=C1C#N: barrier 23.5 ± 2.2 kcal/mol, reaction energy -14.6 ± 0.8 kcal/mol
→ CN=C=CC#N.N=CC#CSN: barrier 29.9 ± 0.9 kcal/mol, reaction energy -11.8 ± 0.8 kcal/mol

* * *

C[C@@H]1OC2=C(N)[C@]1(C)C2
→ C[C@@H]1O[C@]2([C]N)C[C@]12C: barrier 3.9 ± 2.1 kcal/mol, reaction energy -30.9 ± 2.1 kcal/mol
→ C[C@@H]1[C@]2(N)C(=O)C[C@]12C: barrier 17.9 ± 2.1 kcal/mol, reaction energy -78.8 ± 2.1 kcal/mol

* * *

C=NC(=O)Cl.CC(C)(N)NS
→ CC(C)(N)[NH+](S)C/N=C(\[O-])Cl: barrier 1.0 ± 0.8 kcal/mol, reaction energy -4.4 ± 0.8 kcal/mol
→ CC(N)(CC/N=C(\O)Cl)NS: barrier 47.6 ± 0.8 kcal/mol, reaction energy -15.6 ± 0.8 kcal/mol

* * *

C[C@@]1(O[O-])O[C@H](Cl)[C@]1(Br)[NH+]=O
→ C[C@@]1([OH+][O-])O[C@H](Cl)[C@]1(Br)N=O: barrier 31.9 ± 0.9 kcal/mol, reaction energy 16.5 ± 0.8 kcal/mol

* * *

C=C(CC)C(F)([SiH3])/C=N/CO
→ C=C(CC)C(/C=N/CO)[SiH2]F: barrier 39.4 ± 0.8 kcal/mol, reaction energy -56.4 ± 0.8 kcal/mol
→ C=C(CC)C(F)([SiH3])C=N.C=O: barrier 49.5 ± 0.8 kcal/mol, reaction energy 18.4 ± 0.8 kcal/mol
→ CC[C@@]1(C)[C@@H](/N=C/O)[C@]1(F)[SiH3]: barrier 60.9 ± 0.8 kcal/mol, reaction energy -3.8 ± 0.8 kcal/mol
→ C=C(CC)/C(F)=C/N=C/O.[SiH4]: barrier 70.8 ± 0.8 kcal/mol, reaction energy 9.5 ± 0.8 kcal/mol
→ C=C(CC)C(=[SiH2])/C=N/CO.F: barrier 74.1 ± 0.8 kcal/mol, reaction energy 20.4 ± 0.8 kcal/mol

* * *

C=C=C=C(OCS)N(C)C
→ C=C=CC(=O)N(C)C.C=S: barrier 15.2 ± 0.7 kcal/mol, reaction energy -8.5 ± 0.7 kcal/mol
→ C=C=C(CS)C(=O)N(C)C: barrier 49.2 ± 0.7 kcal/mol, reaction energy -38.9 ± 0.7 kcal/mol
→ C=C=C=C(O)N(C)C.C=S: barrier 49.5 ± 0.7 kcal/mol, reaction energy 19.0 ± 0.7 kcal/mol
→ C#CC#CN(C)C.OCS: barrier 82.7 ± 0.7 kcal/mol, reaction energy 29.1 ± 0.7 kcal/mol

* * *

COC(F)C(C)(C)C=O
→ C=O.COC(F)=C(C)C: barrier 74.1 ± 0.6 kcal/mol, reaction energy 33.4 ± 0.6 kcal/mol
→ CC(C)(C=O)C=O.CF: barrier 80.4 ± 0.7 kcal/mol, reaction energy 15.6 ± 0.6 kcal/mol
→ COC(F)C(C)C.[C-]#[O+]: barrier 80.6 ± 0.6 kcal/mol, reaction energy -0.3 ± 0.6 kcal/mol
→ C.CC(C)=C=O.O=CF: barrier 85.9 ± 0.6 kcal/mol, reaction energy 19.6 ± 0.6 kcal/mol
→ C.CC(C)(C=O)C(=O)F: barrier 104.2 ± 0.7 kcal/mol, reaction energy -8.8 ± 0.6 kcal/mol

* * *

C=NC1(Cl)C=CC1=C=O
→ C=N/C(Cl)=C\C=C=C=O: barrier 28.5 ± 0.7 kcal/mol, reaction energy -2.0 ± 0.7 kcal/mol
→ C=NC1=C(C(=O)Cl)C=C1: barrier 32.2 ± 0.6 kcal/mol, reaction energy 11.4 ± 0.6 kcal/mol
→ C=N/C(Cl)=C/C=C=C=O: barrier 33.1 ± 0.8 kcal/mol, reaction energy -5.6 ± 0.7 kcal/mol
→ O=C1CN2[C@@H]3C=C1[C@@]32Cl: barrier 43.4 ± 0.6 kcal/mol, reaction energy 34.4 ± 0.6 kcal/mol
→ O=C1C2=C[C@@H]3CN1[C@]23Cl: barrier 44.6 ± 0.6 kcal/mol, reaction energy 29.5 ± 0.6 kcal/mol
→ C#N.O=C=C1CC=C1Cl: barrier 53.3 ± 0.7 kcal/mol, reaction energy 1.9 ± 0.6 kcal/mol

* * *

CC(=O)/C(O)=N/[C@@H]1C[C@@]1(C)S
→ CC(=O)C(=O)/N=C/C(C)(C)S: barrier 33.4 ± 0.8 kcal/mol, reaction energy -16.4 ± 0.8 kcal/mol
→ CC(=O)/C(O)=N/CCC(C)=S: barrier 59.4 ± 0.8 kcal/mol, reaction energy -8.3 ± 0.8 kcal/mol
→ CC(=O)/C(O)=N/C(C)C(C)=S: barrier 60.1 ± 0.8 kcal/mol, reaction energy -10.1 ± 0.8 kcal/mol

* * *

CC(C)C1=NC=C(CS)[OH+][BH2-]1
→ CC(C)C1N=CC2(CS)[OH+][BH-]12: barrier 43.9 ± 0.8 kcal/mol, reaction energy -2.3 ± 0.8 kcal/mol
→ C=C1CN=C(C(C)C)BO1.S: barrier 58.9 ± 0.8 kcal/mol, reaction energy -24.6 ± 0.8 kcal/mol

* * *

CCC(O)C=C=C=N
→ C#CC=N.CCC=O: barrier 43.7 ± 0.6 kcal/mol, reaction energy 10.8 ± 0.6 kcal/mol
→ C=C.N=C=C/C=C\O: barrier 52.5 ± 0.6 kcal/mol, reaction energy 10.3 ± 0.6 kcal/mol
→ CC[C@@H]1O[C@H]1C=C=N: barrier 60.4 ± 0.6 kcal/mol, reaction energy -2.6 ± 0.6 kcal/mol
→ CCC(O)/C=C/C#N: barrier 69.5 ± 0.6 kcal/mol, reaction energy -38.7 ± 0.6 kcal/mol
→ C=C=C=N.CCC=O: barrier 70.0 ± 2.1 kcal/mol, reaction energy 16.7 ± 0.6 kcal/mol
→ C/C=C/C=C=C=N.O: barrier 71.1 ± 0.6 kcal/mol, reaction energy 8.0 ± 0.6 kcal/mol
→ CCC(O)/C=C\C#N: barrier 71.4 ± 0.6 kcal/mol, reaction energy -38.1 ± 0.6 kcal/mol
→ CC.N=C=C=CC=O: barrier 92.4 ± 0.6 kcal/mol, reaction energy 13.9 ± 0.6 kcal/mol

* * *

C=C(C)/N=C/C
→ CC1=NC(C)C1: barrier 38.1 ± 0.4 kcal/mol, reaction energy 3.2 ± 0.4 kcal/mol
→ C=CN=C(C)C: barrier 63.2 ± 0.4 kcal/mol, reaction energy 0.6 ± 0.4 kcal/mol
→ C=CNC(=C)C: barrier 67.6 ± 0.4 kcal/mol, reaction energy 3.2 ± 0.4 kcal/mol
→ CCN=C1CC1: barrier 76.2 ± 2.0 kcal/mol, reaction energy 24.8 ± 0.4 kcal/mol